Loss of propene, calculated (gas phase, electronic energies; products apart; closed-shell steps only; ±3 kJ/mol)

(barrier, reaction energy; kJ/mol)
C=CCC(C)(N)CCCl | C/C(N)=C\CCl.C=CC | 258 | 78
BCC(=O)CC(C)C | BCC(=C)O.C=CC | 265 | 154
C=NC(CCC)OCN | C/N=C/OCN.C=CC | 233 | 53
CC(C[SiH3])OCF | C=CC.FCO[SiH3] | 160 | -13
C=C(C)[C@@H](C)O[C@H](C)CC | C=CC.C=COC(C)CC | 471 | 103
C=CCC(C)(N)CCCl | C=CC.CC(=N)CCCl | 208 | 63
CC(C)SC#CNC#CO | C=CC.OC#CNC=C=S | 188 | 64
C=C(C)C(C)(O)/C(C)=N/O | C=CC.CC(=O)/C(C)=N/O | 372 | 47
C=CCC(C)(N)CCCl | C=C(N)CCCl.C=CC | 258 | 82
CN=C=C(C)C(C)C | C=CC.CC#CNC | 274 | 161